[1,5] hydrogen shift, calculated reaction energy and barrier (gas phase, electronic energies; closed-shell steps only; machine-learned potential)

reaction energy, barrier in kcal/mol
[BH3-]O[N+](=O)/C=C/C#CC → BO/[N+]([O-])=C\CC#CC: -33.5 ± 0.7, 20.7 ± 0.6
C=C1NOC(C(=O)O)=C1N → C=c1[nH]oc(=C(O)O)c1=N: 21.6 ± 0.7, 22.3 ± 0.7
[BH3-]O[N+](=O)c1ccc(CN)cc1 → BO/[N+]([O-])=C1/C=CC(CN)=CC1: -10.4 ± 0.9, 29.8 ± 0.9
CC(Br)O/C(CCl)=N/C=O → CC(Br)OC(=C/Cl)/N=C\O: 10.9 ± 0.7, 32.8 ± 0.7
CC1=CC(Br)=NCSC1 → CC1=CSCNC(Br)=C1: -0.7 ± 0.6, 40.7 ± 0.6
OC1=C(O)N=CCC1 → OC1=NC=CCC1O: -4.0 ± 0.6, 44.1 ± 0.6
CC/C(=C\N=N)CO → C/C=C(/C=N\N)CO: -2.7 ± 0.6, 44.4 ± 0.6
CC1=CCCC=C1C → CC1=C(C)CCC=C1: 0.6 ± 0.3, 45.8 ± 0.3
C=C/C(C(=C)C)=C(\C=O)P[SiH3] → C=CC(=C(C)C)/C(C=O)=P/[SiH3]: -0.5 ± 0.8, 48.6 ± 2.1
[SiH3]/C=C\C#CP → [SiH3]CC=C=C=P: 3.5 ± 0.4, 52.1 ± 0.4
C=C1C/C(=N/C#N)C1O → C=C1CC(N=C=N)=C1O: 0.1 ± 0.6, 58.6 ± 0.7
CCP(C)COCN=C=C=S → CCP(C)CO/C=N/C#CS: -13.7 ± 2.1, 58.8 ± 2.1
C#C/C(C)=C/N=N\C → C#CC(C)/C=N/N=C: -9.3 ± 0.6, 67.8 ± 0.7
C=CN(O)C(C)=S → C=C([S-])/[N+](O)=C/C: 22.1 ± 0.5, 78.4 ± 0.6
CC/C(=C\N=N)CO → CCC(/C=N/N)=C\O: -9.6 ± 0.6, 92.0 ± 0.6